Loss of formaldehyde, calculated (electronic energies, gas phase; products apart; closed-shell steps only; machine-learned potential)

(barrier, reaction energy; kcal/mol)
C=C(O)[C@H](OC)[C@H](C)SCC>>C=O.CCSC(C)/C=C(/C)O  54.1 ± 0.8  9.1 ± 0.8
OC/N=C/C(O)Cl>>C=O.N=CC(O)Cl  52.9 ± 0.5  21.8 ± 0.5
O=CC(P)C=O>>C=O.O=CC=P  57.4 ± 0.5  27.0 ± 0.4
CCOC/N=C/N>>C=NC(C)N.C=O  93.0 ± 0.5  23.5 ± 0.5
COC1(CCl)N=C[SiH2]1>>C=O.ClCC1=NC[SiH2]1  43.7 ± 0.6  8.6 ± 0.6
COC1(F)CC=C1C>>C=O.CC1=C(F)CC1  56.9 ± 0.6  18.4 ± 0.6
N/C=C1/CCOCS1>>C=O.[NH2+]=CC1([S-])CC1  69.6 ± 0.6  51.1 ± 0.6
C=C/N=C(/C)C(O)OC>>C=CN/C(C)=C\O.C=O  56.7 ± 0.6  15.3 ± 0.6
C/C=C(/CO)CCOC>>C/C=C\CCOC.C=O  87.5 ± 0.4  20.9 ± 0.4
CON1C(C)=C1CO>>C=O.CC1=NC1CO  18.8 ± 0.6  -39.3 ± 0.6
O=CC1COC1>>C1=COC1.C=O  74.5 ± 0.2  33.6 ± 0.2
C#C[C@H](OC)[C@@H](C)O>>C=C=CC(C)O.C=O  52.0 ± 0.3  9.9 ± 0.3
C=C1CC1=C=C(C)OCO>>C=C1C/C1=C\C(C)=O.C=O  29.8 ± 0.5  -8.8 ± 0.4
COC(N)(C=O)CS>>C=O.N/C(=C\O)CS  52.9 ± 0.6  16.2 ± 0.6